Calculated reaction energies (gas phase, no zero-point energy; products apart; closed-shell steps only; machine-learned potential, ±0.8 kcal/mol)

# CCC(C)C#CCN=C(C)C
1. CCC(C)=C=C1CN1C(C)C; energy change +22.5 kcal/mol
2. C#CCN=C(C)C.C=CCC; energy change +29.1 kcal/mol